Calculated reactions, lowest barriers found (electronic energies, gas phase; products apart; ±0.4 kcal/mol)

# C=C(C)C(CO)COC
1. C=O.COCC=C(C)C; barrier 44.0 kcal/mol, ΔE = 19.9 kcal/mol
2. C=C(C)C(=C)COC.O; barrier 74.0 kcal/mol, ΔE = 9.2 kcal/mol
3. COC[C@@H]1COC[C@H]1C; barrier 78.9 kcal/mol, ΔE = -7.3 kcal/mol
4. C=C(C)CCOC.C=O; barrier 92.8 kcal/mol, ΔE = 20.4 kcal/mol